Calculated relative energies of isomers, kJ/mol (gas phase, no zero-point energy; best shapes found; machine-learned potential, ±2 kJ/mol)

| isomer | energy |
|---|---|
| N=CC(=O)C(=S)Br | 0 |
| S=C(Br)C1=CNO1 | 212 |
| S=C(Br)C1[C]NO1 | 357 |